NCC(=O)F with 11 partners: lowest computed barriers found (electronic energies, gas phase; reactants and products apart; closed-shell steps only; machine-learned potential)

| partner | products | barrier (kJ/mol) | reaction energy (kJ/mol) |
|---|---|---|---|
| furan | NC[C@@]1(F)O[C@H]2C=C[C@@H]1O2 | 138 ± 3 | 56 ± 3 |
| dimethylamine | CN(C)C(=O)CN.F | 57 ± 2 | -46 ± 2 |
| cyclopentadiene | NC[C@@]1(F)O[C@H]2C=C[C@@H]1C2 | 107 ± 3 | -7 ± 3 |
| aniline | N=C1C=CC=C[C@@H]1[C@](O)(F)CN | 140 ± 4 | 85 ± 4 |
| ammonia | F.NCC(N)=O | 94 ± 2 | -32 ± 2 |
| silane | F[SiH3].NCC=O | 160 ± 2 | -124 ± 2 |
| methyl vinyl ether | COC(C)O/C(F)=C\N | 166 ± 3 | 12 ± 3 |
| trimethylamine | CN(C)CC(=O)CN.F | 293 ± 3 | 14 ± 3 |
| water | F.NCC(=O)O | 130 ± 2 | -25 ± 2 |
| boron trifluoride | NCC(F)(F)OB(F)F | 97 ± 3 | 14 ± 3 |
| hydrogen chloride | F.NCC(=O)Cl | 119 ± 2 | 10 ± 2 |